Computed reactions and barriers (electronic energies, gas phase; reactants and products apart; closed-shell steps only; machine-learned potential)

reactant: C[O:1][N:2]1C(CO)=[C:3]1C
product: C[O:1][C:3]1(C)C(CO)=[N:2]1
bonds: broken O1-N2; formed O1-C3
barrier: 17.1 ± 0.6 kcal/mol
reaction energy: -49.9 ± 0.6 kcal/mol

reactant: C[C:4]1=C(CO)[N:3]1[O:2][CH3:1]
product: C[CH:4]1C(CO)=[N:3]1.[CH2:1]=[O:2]
bonds: broken C1-H5, O2-N3; formed C4-H5
barrier: 18.6 ± 0.6 kcal/mol
reaction energy: -34.0 ± 0.6 kcal/mol

reactant: CC1=[C:4](CO)[N:3]1[O:2][CH3:1]
product: CC1=[N:3][CH:4]1CO.[CH2:1]=[O:2]
bonds: broken C1-H5, O2-N3; formed C4-H5
barrier: 18.8 ± 0.6 kcal/mol
reaction energy: -39.3 ± 0.6 kcal/mol

* * *

reactant: C#[C:1][O:2]C(C)=[S:3]
product: C#[C:1][S:3]C(C)=[O:2]
bonds: broken C1-O2; formed C1-S3
barrier: 34.7 ± 0.5 kcal/mol
reaction energy: -22.4 ± 0.4 kcal/mol

reactant: S=[C:3]([O:2]C#[CH:1])[CH3:4]
product: C(=[CH2:1])=[O:2].S=[C:3]=[CH2:4]
bonds: broken O2-C3, C4-H5; formed C1-H5
barrier: 41.4 ± 0.4 kcal/mol
reaction energy: -6.3 ± 0.4 kcal/mol

reactant: C#COC([CH3:1])=[S:2]
product: C#COC(=[CH2:1])[SH:2]
bonds: broken C1-H3; formed S2-H3
barrier: 63.8 ± 0.4 kcal/mol
reaction energy: 12.8 ± 0.4 kcal/mol

* * *

reactant: O=CP(Cl)#[N+:1][S-:2].OCOC(Cl)[OH:3]
product: O=CP(Cl)[NH:1][S:2][O:3]C(Cl)OCO
bonds: broken O3-H4; formed N1-H4, S2-O3
barrier: 34.9 ± 2.2 kcal/mol
reaction energy: -27.1 ± 2.2 kcal/mol

reactant: OCOC(Cl)[OH:3].[S-][N+]#P(Cl)[CH:2]=[O:1]
product: OCO[C@H](Cl)[O:3][C@@H:2](P(Cl)#[N+][S-])[OH:1]
bonds: broken O3-H4; formed O1-H4, C2-O3
barrier: 37.4 ± 2.2 kcal/mol
reaction energy: -9.2 ± 2.2 kcal/mol

* * *

reactant: CCC[C:1]1([CH3:2])C=C1[CH3:3]
product: CCC[C:1]1=CC1=[CH2:3].[CH4:2]
bonds: broken C1-C2, C3-H4; formed C2-H4
barrier: 88.4 ± 0.4 kcal/mol
reaction energy: 23.8 ± 0.3 kcal/mol

reactant: CC[CH2:1][C:2]1(C)C=C1[CH3:3]
product: CC[CH3:1].C[C:2]1=CC1=[CH2:3]
bonds: broken C1-C2, C3-H4; formed C1-H4
barrier: 89.7 ± 0.4 kcal/mol
reaction energy: 26.0 ± 0.3 kcal/mol